Loss of isocyanic acid: 7 computed examples (electronic energies, gas phase; reactants and products apart; closed-shell steps only)

(barrier, reaction energy; kJ/mol)
CC(N)(O)OC#N | CC(N)=O.N=C=O | 9 ± 2 | -99 ± 2
CSC(C)N.N#COC1CO1 | C=C=O.CSC(C)N.N=C=O | 205 ± 9 | -141 ± 3
C=C(CS)C(C)(CC)C(N)=O | CC/C(C)=C(/C)CS.N=C=O | 234 ± 3 | 58 ± 3
NC(=O)P1[C@@H](F)[C@@]1([SiH3])Cl | F[C@@H]1P[C@]1([SiH3])Cl.N=C=O | 275 ± 3 | 69 ± 3
C[C@@H]1NC(=O)O[C@H]1Cl | CC(Cl)C=O.N=C=O | 290 ± 2 | 103 ± 2
C=C(C(N)=O)N(C)SC | C=CN(C)SC.N=C=O | 330 ± 3 | 74 ± 3
C=C(CS)C(C)(CC)C(N)=O | C=C(CS)C(C)CC.N=C=O | 368 ± 3 | 63 ± 3